Computed reactant, transition state and product (electronic energies, gas phase; from a machine-learned potential, ±3 kJ/mol)

CC1=NN(C)CC1(C)O → Cc1cn(C)nc1C.O (loss of water)

Reactant (Å):
C 2.403 -0.058 0.688
C 1.044 0.003 0.093
N 0.836 -0.002 -1.171
N -0.550 -0.031 -1.405
C -0.888 0.704 -2.607
C -1.200 0.457 -0.189
C -0.243 -0.007 0.899
C -0.556 -1.408 1.397
O -0.255 0.936 1.960
H 2.565 0.785 1.360
H 3.152 -0.035 -0.099
H 2.535 -0.973 1.268
H -0.667 1.774 -2.509
H -0.318 0.298 -3.437
H -1.950 0.579 -2.808
H -1.235 1.555 -0.173
H -2.205 0.054 -0.088
H -1.510 -1.409 1.923
H -0.616 -2.094 0.553
H 0.221 -1.765 2.075
H 0.124 0.521 2.738

Transition state (Å), 226 kJ/mol above it:
C 2.342 -0.870 0.479
C 1.008 -0.478 -0.047
N 0.872 0.039 -1.273
N -0.401 0.278 -1.491
C -0.785 1.150 -2.574
C -1.186 0.070 -0.313
C -0.220 -0.490 0.628
C -0.548 -1.209 1.883
O -0.385 1.540 1.426
H 2.632 -0.205 1.293
H 3.086 -0.802 -0.309
H 2.334 -1.888 0.866
H -0.772 2.191 -2.250
H -0.078 1.011 -3.386
H -1.786 0.888 -2.906
H -1.316 1.093 0.231
H -2.137 -0.428 -0.476
H -1.433 -0.780 2.343
H -0.731 -2.264 1.666
H 0.277 -1.141 2.588
H -0.094 2.180 2.088

Product (Å), at -79 kJ/mol:
C 2.274 -0.797 0.636
C 0.933 -0.489 0.063
N 0.814 0.219 -1.062
N -0.510 0.299 -1.290
C -1.000 1.113 -2.375
C -1.228 -0.326 -0.331
C -0.332 -0.859 0.575
C -0.614 -1.661 1.802
O -0.134 2.650 0.792
H 2.399 -0.330 1.614
H 3.051 -0.425 -0.026
H 2.411 -1.871 0.765
H -0.694 2.145 -2.222
H -0.607 0.750 -3.321
H -2.085 1.063 -2.380
H -0.292 1.716 0.944
H -2.304 -0.347 -0.361
H -1.683 -1.830 1.919
H -0.123 -2.633 1.758
H -0.254 -1.154 2.699
H 0.663 2.654 0.268

Bond lengths, start to saddle to product (Å; atoms in order): C6-H16 1.10, 1.17, 2.58; C7-O9 1.42, 2.19, 3.52; O9-H16 2.43, 1.58, 0.96


CC/C(O)=C(/[SiH3])C(S)NC → CC/C(O)=C(/[SiH3])C([S-])[NH2+]C ([1,3] hydrogen shift)

Reactant (Å):
C 1.398 0.391 -2.655
C 0.897 -0.511 -1.525
C 1.074 0.138 -0.187
O 2.406 0.307 0.054
C 0.110 0.533 0.672
Si 0.456 1.375 2.283
C -1.373 0.336 0.404
S -2.074 1.502 -0.813
N -1.729 -1.031 0.049
C -1.511 -1.964 1.148
H 0.852 1.334 -2.674
H 1.261 -0.100 -3.617
H 2.453 0.619 -2.532
H 1.480 -1.435 -1.518
H -0.143 -0.787 -1.658
H 2.530 0.757 0.896
H 1.913 1.580 2.481
H -0.044 0.557 3.408
H -0.205 2.693 2.344
H -1.912 0.644 1.316
H -1.295 1.136 -1.836
H -2.704 -1.035 -0.223
H -1.895 -2.941 0.862
H -0.444 -2.057 1.338
H -1.999 -1.654 2.081

Transition state (Å), 126 kJ/mol above it:
C 1.589 0.716 -2.446
C 1.038 -0.301 -1.449
C 1.068 0.233 -0.051
O 2.364 0.311 0.360
C 0.022 0.589 0.728
Si 0.215 1.231 2.455
C -1.423 0.537 0.288
S -1.917 1.271 -1.308
N -1.953 -0.869 -0.001
C -1.259 -2.045 0.538
H 0.947 1.594 -2.467
H 1.614 0.284 -3.446
H 2.599 1.015 -2.175
H 1.654 -1.204 -1.462
H 0.024 -0.564 -1.730
H 2.407 0.708 1.237
H 1.644 1.379 2.827
H -0.404 0.302 3.426
H -0.442 2.543 2.600
H -2.037 0.954 1.088
H -2.058 -0.391 -1.203
H -2.926 -0.875 0.293
H -1.835 -2.930 0.278
H -0.272 -2.118 0.096
H -1.158 -1.982 1.621

Product (Å), at 71 kJ/mol:
C 1.478 0.944 -2.642
C 0.932 -0.157 -1.732
C 1.099 0.210 -0.291
O 2.428 0.219 0.013
C 0.132 0.514 0.604
Si 0.482 1.053 2.341
C -1.347 0.503 0.266
S -1.978 1.398 -1.129
N -1.802 -0.979 0.049
C -1.633 -1.917 1.177
H 0.905 1.856 -2.487
H 1.376 0.648 -3.685
H 2.528 1.135 -2.436
H 1.473 -1.091 -1.906
H -0.122 -0.281 -1.969
H 2.555 0.538 0.912
H 1.939 1.206 2.579
H -0.015 0.048 3.311
H -0.184 2.334 2.634
H -1.906 0.761 1.173
H -1.302 -1.289 -0.782
H -2.772 -0.867 -0.250
H -1.988 -2.904 0.895
H -0.578 -1.954 1.431
H -2.200 -1.544 2.024

Changing bonds at start, saddle and product (Å; atoms numbered as listed): S8-H21 1.34, 1.67, 2.79; N9-H21 2.90, 1.30, 1.02


C#C/C(Br)=C\C(=C)C → CC1=CC(Br)=C=CC1 (ring closure (ring of 6))

Reactant (Å):
C 0.825 3.005 0.348
C 0.747 1.890 0.806
C 0.676 0.611 1.408
Br 1.293 0.573 3.207
C 0.220 -0.528 0.861
C -0.296 -0.710 -0.501
C 0.172 -0.039 -1.560
C -1.374 -1.750 -0.628
H 0.887 3.979 -0.069
H 0.195 -1.400 1.503
H -0.235 -0.222 -2.544
H 0.968 0.685 -1.469
H -1.703 -1.847 -1.660
H -2.234 -1.494 -0.010
H -1.011 -2.721 -0.288

Transition state (Å), 143 kJ/mol above it:
C 0.508 2.133 -0.225
C 0.827 1.790 0.954
C 0.815 0.554 1.588
Br 0.919 0.471 3.479
C 0.461 -0.599 0.908
C -0.163 -0.544 -0.360
C 0.077 0.496 -1.264
C -1.271 -1.536 -0.601
H 0.760 2.871 -0.961
H 0.352 -1.505 1.493
H -0.613 0.598 -2.095
H 1.106 0.700 -1.531
H -1.707 -1.403 -1.588
H -2.058 -1.442 0.148
H -0.883 -2.553 -0.541

Product (Å), at 21 kJ/mol:
C 0.569 1.885 -0.372
C 0.999 1.730 0.880
C 0.857 0.647 1.641
Br 0.548 0.711 3.502
C 0.553 -0.608 0.948
C -0.171 -0.493 -0.184
C -0.455 0.869 -0.810
C -0.788 -1.672 -0.868
H 1.044 2.528 -1.100
H 0.741 -1.567 1.409
H -1.494 1.137 -0.584
H -0.404 0.778 -1.898
H -0.389 -1.790 -1.877
H -1.866 -1.528 -0.967
H -0.613 -2.591 -0.314

Bond lengths, start to saddle to product (Å; atoms in order): C1-C7 3.65, 1.99, 1.51